N=CCBr with 8 partners: lowest computed barriers found (gas phase, no zero-point energy; reactants and products apart; from a machine-learned potential, ±0.4 kcal/mol)

barrier and reaction energy in kcal/mol
isoprene → CC1=CCNC(CBr)C1   24.2   -35.0
methanethiol → C=S.NCCBr   26.5   7.3
hydrogen fluoride → NC(F)CBr   29.3   -17.0
phosphine → N=CC[PH3]Br   32.0   -3.2
hydrogen sulfide → NC(S)CBr   33.5   -18.7
hydroxylamine → NOC(N)CBr   38.7   -18.9
methanol → COC(N)CBr   39.1   -18.0
ethanol → CCOC(N)CBr   41.3   -18.2